Calculated reaction energies (electronic energies, gas phase; products apart; from a machine-learned potential, ±2 kJ/mol)

**NC(=O)N[N+](=O)[O-]**

| product | reaction energy (kJ/mol) |
|---|---|
| N=C=O.N=[N+]([O-])O | 108 |
| NC(=O)/N=[N+](\[O-])O | 62 |
| N=[N+]([O-])OC(N)=O | 59 |
| N=C(N)O[N+](=O)[O-] | 147 |
| N=C(O)N[N+](=O)[O-] | 70 |

**C/C(S)=C(\Cl)C=O**

| product | reaction energy (kJ/mol) |
|---|---|
| CC(=S)/C(Cl)=C\O | -6 |
| C.O=CC(Cl)=C=S | 117 |